Addition, calculated barrier and reaction energy (electronic energies, gas phase; relative to separate molecules; closed-shell steps only; ±3 kJ/mol)

(barrier, reaction energy; kJ/mol)
B1C=C2CC2=C1.OC1=C([SiH3])C1 → OC1=C[C@@]1([SiH3])[C@]12CBC=C1C2: 58, -172
C/C(N)=C\C=N.CCSC1=CS1 → CCS[C@@H]1S[C@H]1[C@H](C=N)C(C)=N: 69, -210
C=CC(=C)OC.O=C(F)Cc1ccc(F)cc1 → C=C(CCO/C(F)=C/c1ccc(F)cc1)OC: 188, 31
CNSC=C=S.N#CC1NCS1 → CNSCC(=S)N=C=C1NCS1: 189, -11
CC(=O)NPO.Cc1nsc(C(=O)Cl)n1 → CC(=O)NP(O)N1SC(C(=O)Cl)=NC1C: 200, -26
C=CC=C.CN(C)CC(=O)F → C=C=CCC(O)(F)CN(C)C: 215, 24
C=COC.COCC(=O)F → CO/C=C(\F)OCCOC: 223, 66
O=C(F)C[SiH3].c1ccncc1 → F/C(=C/[SiH3])OC1C=CC=NC1: 264, 168
C=C(N)C(=O)F.CN(Br)CCl → CN(Br)C(Cl)C/C(N)=C(\O)F: 295, -1
CC(=O)CCC(=O)F.CN → CC(O)(CN)CCC(=O)F: 335, -47